COC(=O)C(C)Cl with 6 partners: lowest computed barriers found (electronic energies, gas phase; reactants and products apart; machine-learned potential, ±0.7 kcal/mol)

| partner | products | barrier (kcal/mol) | reaction energy (kcal/mol) |
|---|---|---|---|
| formonitrile oxide | CO[C@@]1([C@@H](C)Cl)OC=NO1 | 21 | -26 |
| methanol | COC(O)(OC)C(C)Cl | 38 | -2 |
| cyclopentadiene | CO/C(OC1CC=CC1)=C(/C)Cl | 48 | +14 |
| dimethylborane | CC(Cl)C=O.COB(C)C | 12 | -26 |
| hydrogen fluoride | CO[C@@](O)(F)[C@H](C)Cl | 31 | -1 |
| 1,3-butadiene | C=CC(C)O/C(OC)=C(/C)Cl | 44 | +12 |